Calculated reaction energies (gas phase, no zero-point energy; products apart; machine-learned potential, ±0.8 kcal/mol)

Start: COP(=O)(OC)OCCCO
→ C=CCO.COP(=O)(O)OC: reaction energy 20.6 kcal/mol
→ COP1(O)(OC)OC1CCO: reaction energy 51.6 kcal/mol
→ C=CCOP(=O)(OC)OC.O: reaction energy 18.7 kcal/mol
→ C=O.CCOP(=O)(OC)OC: reaction energy 23.5 kcal/mol